[R]C1=CC(=O)OC1=O with hydrogen bromide (addition): calculated barriers for 17 substituents R (gas phase, no zero-point energy; relative to separate molecules; lowest routes found; ±3 kJ/mol)

R = silyl: Br.O=C1C=C([SiH3])C(=O)O1 → O=C1C=C([SiH3])C(O)(Br)O1

| R | barrier (kJ/mol) | reaction energy (kJ/mol) |
|---|---|---|
| silyl | 74 | -1 |
| H | 83 | -1 |
| 2-oxopropyl | 84 | -2 |
| ethyl | 90 | -3 |
| methylsulfonyl | 91 | -18 |
| benzyl | 92 | -4 |
| methyl | 92 | -3 |
| oxiranyl | 92 | -3 |
| 4-chlorophenyl | 98 | -1 |
| 4-fluorophenyl | 98 | -1 |
| ethynyl | 99 | -3 |
| methylsulfinyl | 102 | -3 |
| fluoro | 103 | -4 |
| dimethylphosphino | 104 | 3 |
| bromo | 105 | -3 |
| trimethylsilyl | 108 | 1 |
| 4-pyridyl | 108 | -2 |